Isomers by computed energy, eV (electronic energies, gas phase; best shapes found; from a machine-learned potential, ±0.02 eV)

N=C(N)C=C=C(O)C(N)O  0.00
NC1=C/C(=C(\O)C(N)O)N1  0.42
[NH-]C1=C/C(=C(\O)C(N)O)[NH2+]1  1.34

C=C=C(Cl)OC(C)C  0.00
CC(C)OC#CCCl  0.21
CC(C)=[O+]/[C-]=C/CCl  1.60

CP(C)[C@@H]1[C@H]2C[SiH2][C@H]21  0.00
CP(C)[C@@H]1C[C@H]2[SiH2][C@@H]12  0.79
CP(C)[C@H]1[C@@H]2[C@H]([SiH3])[C@@H]21  1.22
CP(C)CC1=CC1[SiH3]  1.41

CCC(CO)PBr  0.00
POCCCCBr  0.47
OCC(P)CCBr  0.76